Loss of acetylene, calculated (gas phase, no zero-point energy; products apart; closed-shell steps only; ±2 kJ/mol)

reaction energy, barrier in kJ/mol
C=CC(CC)(OCO)C(C)=O>>C#C.CC/C(OCO)=C(\C)O  201  321
C=C=C(C=C)CF>>C#C.CC#CCF  173  305
C=CC1(C(=O)C(C)C)CO1>>C#C.CC(C)/C(O)=C1/CO1  273  355
C=CC(C)(SCC)C(=C)C>>C#C.CCSC(C)=C(C)C  146  300
C=CP1C=C(Cl)CCO1>>C#C.ClC1C=POCC1  162  276
C=CC(C)(C#CBr)CO>>C#C.CC(=C=CBr)CO  133  278
C=CC[C@H]1CC[C@H](C2CCC2)C1=O>>C#C.C[C@H]1CC[C@H](C2CCC2)C1=O  157  492